Calculated relative energies of isomers, kJ/mol (gas phase, electronic energies; best shapes found; machine-learned potential, ±2 kJ/mol)

| isomer | energy |
|---|---|
| C[C@@H](CS)[C@@H](F)C=O | 0 |
| CC(C=O)(CF)CS | 0 |
| C/C(CS)=C(/O)CF | 21 |
| C=C(CS)C(F)CO | 40 |
| C[C@]1(CS)[C@@H](O)[C@@H]1F | 74 |

| isomer | energy |
|---|---|
| FC1(F)CCCCC1 | 0 |
| FC(F)C1CCCC1 | 46 |
| C=CCCCC(F)F | 115 |
| FC(F)CCC1CC1 | 137 |
| C=CCCC(F)CF | 150 |